Easiest reactions found, calculated (gas phase, electronic energies; reactants and products apart; closed-shell steps only)

CC(=O)C(C)P(CF)CS
  C[C@H]1P(CF)CS[C@]1(C)O   Ea = 168 ± 3 kJ/mol, ΔE = -15 ± 3 kJ/mol
  C[C@H]1P(CF)CS[C@@]1(C)O   Ea = 175 ± 3 kJ/mol, ΔE = -27 ± 3 kJ/mol
  C/C=C(\C)O.FC/P=C/S   Ea = 202 ± 3 kJ/mol, ΔE = 160 ± 3 kJ/mol
  C=P(F)(CS)C(C)C(C)=O   Ea = 248 ± 3 kJ/mol, ΔE = -41 ± 3 kJ/mol  ([1,2] shift of a group)
  C=P(S)(CF)C(C)C(C)=O   Ea = 277 ± 9 kJ/mol, ΔE = 76 ± 3 kJ/mol  ([1,2] shift of a group)
  C/C(O)=C(\C)P(CF)CS   Ea = 284 ± 3 kJ/mol, ΔE = 40 ± 3 kJ/mol  ([1,3] hydrogen shift)
  C=C(O)C(C)P(CF)CS   Ea = 288 ± 3 kJ/mol, ΔE = 53 ± 3 kJ/mol  ([1,3] hydrogen shift)
  CC(=O)C(C)CP(S)CF   Ea = 301 ± 3 kJ/mol, ΔE = -49 ± 3 kJ/mol

CC(C)=CC(C)C(Cl)Cl
  CC(C)=C/C(C)=C\Cl.Cl   Ea = 236 ± 3 kJ/mol, ΔE = 62 ± 3 kJ/mol  (loss of hydrogen chloride)
  CC(C)=C/C(C)=C/Cl.Cl   Ea = 239 ± 3 kJ/mol, ΔE = 57 ± 3 kJ/mol  (loss of hydrogen chloride)
  C=C(C)/C=C/C.ClCCl   Ea = 307 ± 3 kJ/mol, ΔE = 100 ± 3 kJ/mol
  CC1(C)CC1(C)C(Cl)Cl   Ea = 318 ± 3 kJ/mol, ΔE = 29 ± 3 kJ/mol
  CC(C)=C[C@H](Cl)[C@@H](C)Cl   Ea = 335 ± 3 kJ/mol, ΔE = -16 ± 3 kJ/mol
  C=C(C)/C=C\C.ClCCl   Ea = 340 ± 3 kJ/mol, ΔE = 117 ± 3 kJ/mol
  C.C=C(C)/C=C/C(Cl)Cl   Ea = 345 ± 9 kJ/mol, ΔE = 80 ± 3 kJ/mol  (loss of methane)
  C.C=C(C)/C=C\C(Cl)Cl   Ea = 395 ± 3 kJ/mol, ΔE = 98 ± 3 kJ/mol  (loss of methane)

C=C(NC)C(C)(N)CCN
  CN[C@]1(C)N[C@]1(C)CCN   Ea = 260 ± 3 kJ/mol, ΔE = 50 ± 3 kJ/mol
  C=CC(C)(N)C(=C)NC.N   Ea = 311 ± 3 kJ/mol, ΔE = 63 ± 3 kJ/mol  (loss of ammonia)
  C=C(CCN)C(=C)NC.N   Ea = 340 ± 3 kJ/mol, ΔE = 61 ± 3 kJ/mol  (loss of ammonia)
  C/C(N)=C/CN.C=CNC   Ea = 348 ± 3 kJ/mol, ΔE = 75 ± 3 kJ/mol

OCCC1C=CCC=C1
  C1=C[C@H]2CCO[C@H]2CC1   Ea = 246 ± 2 kJ/mol, ΔE = -42 ± 2 kJ/mol
  C1=CCCC=C1.C=CO   Ea = 255 ± 2 kJ/mol, ΔE = 88 ± 2 kJ/mol
  OCCC1=C[C@H]2C[C@H]2C1   Ea = 280 ± 2 kJ/mol, ΔE = 38 ± 2 kJ/mol
  C1=C[C@H]2CCO[C@@H](C1)C2   Ea = 297 ± 2 kJ/mol, ΔE = -42 ± 2 kJ/mol
  C=CC1C=CCC=C1.O   Ea = 302 ± 2 kJ/mol, ΔE = 53 ± 2 kJ/mol  (loss of water)
  C=O.CC1C=CCC=C1   Ea = 392 ± 2 kJ/mol, ΔE = 79 ± 2 kJ/mol  (loss of formaldehyde)
  O[C@H]1C[C@H]2C=CC[C@@H]1C2   Ea = 439 ± 2 kJ/mol, ΔE = -55 ± 2 kJ/mol

C=C/C(C)=C/C(O)Cl
  C=C/C(C)=C/C=O.Cl   Ea = 97 ± 2 kJ/mol, ΔE = 30 ± 2 kJ/mol  (loss of hydrogen chloride)
  C=CC(=C)/C=C/O.Cl   Ea = 139 ± 3 kJ/mol, ΔE = 80 ± 2 kJ/mol  (loss of hydrogen chloride)
  C=CC(=C)/C=C\O.Cl   Ea = 164 ± 3 kJ/mol, ΔE = 68 ± 2 kJ/mol  (loss of hydrogen chloride)
  CC(=C/CCl)/C=C/O   Ea = 177 ± 2 kJ/mol, ΔE = -3 ± 2 kJ/mol  ([1,5] shift of a group)
  CC1=CC[C@H]1[C@@H](O)Cl   Ea = 182 ± 2 kJ/mol, ΔE = 24 ± 2 kJ/mol  (ring closure (ring of 4))
  C=CC(C)=C=CCl.O   Ea = 347 ± 2 kJ/mol, ΔE = 118 ± 2 kJ/mol  (loss of water)

C=C(CO)OC(C)=O
  C=C1COC(C)(O)O1   Ea = 184 ± 1 kJ/mol, ΔE = 10 ± 1 kJ/mol
  C#CCO.CC(=O)O   Ea = 248 ± 1 kJ/mol, ΔE = 125 ± 1 kJ/mol  (loss of acetic acid)
  C=C=O.CC(=O)CO   Ea = 252 ± 1 kJ/mol, ΔE = 88 ± 1 kJ/mol  (loss of ketene)
  C=C=CO.CC(=O)O   Ea = 275 ± 1 kJ/mol, ΔE = 112 ± 1 kJ/mol  (loss of acetic acid)
  C=C(O)CO.C=C=O   Ea = 310 ± 2 kJ/mol, ΔE = 143 ± 1 kJ/mol  (loss of ketene)
  C=C(O)OC(=C)CO   Ea = 325 ± 1 kJ/mol, ΔE = 116 ± 1 kJ/mol  ([1,3] hydrogen shift)

C1OC2(CN2)P1.C=C1CSC1
  C1SCC1CP1COC12CN2   Ea = 169 ± 3 kJ/mol, ΔE = -126 ± 3 kJ/mol  (addition)
  CC1(P2COC23CN3)CSC1   Ea = 170 ± 3 kJ/mol, ΔE = -133 ± 3 kJ/mol  (addition)
  C1OC2(CN2CC2CSC2)P1   Ea = 241 ± 3 kJ/mol, ΔE = -92 ± 3 kJ/mol  (addition)

N#CO[C@]12C[C@H]1OC=C(O)O2
  N=C=O.O=C=COC1CC1=O   Ea = 150 ± 3 kJ/mol, ΔE = 52 ± 3 kJ/mol  (loss of isocyanic acid)
  N#COC1=CC1OCC(=O)O   Ea = 219 ± 3 kJ/mol, ΔE = 38 ± 3 kJ/mol
  N=C=O.OC1=COC2C=C2O1   Ea = 221 ± 3 kJ/mol, ΔE = 103 ± 3 kJ/mol  (loss of isocyanic acid)
  N#CO[C@]12C[C@H]1OCC(=O)O2   Ea = 231 ± 3 kJ/mol, ΔE = -89 ± 3 kJ/mol  ([1,3] hydrogen shift)
  N#CO[C@]1(O)C[C@H]1OC=C=O   Ea = 234 ± 3 kJ/mol, ΔE = 59 ± 3 kJ/mol
  N#COC1=CC1.O=CC(=O)O   Ea = 249 ± 3 kJ/mol, ΔE = 98 ± 3 kJ/mol  (retro-[4+2] cycloaddition)
  N#COC1(OC(O)C=O)C=C1   Ea = 259 ± 3 kJ/mol, ΔE = 65 ± 3 kJ/mol